Isomers by computed energy, kcal/mol (gas phase, electronic energies; best shapes found)

isomer,energy
O=C([O-])/C=C\C(=O)O,0.0
O=C1OC([O-])=CC1O,26.3 ± 0.3
O=C1CC([O-])C(=O)O1,33.7 ± 0.3
O=C1OC(O)=CC1[O-],66.3 ± 0.3
O=C1OC(O)=[C-]C1O,78.4 ± 0.3

isomer,energy
C=C/N=C(\N)CC(C)O,0.0
C=CNC(N)CC(C)=O,3.0 ± 0.6
CC1=CC(N)NCCO1,12.3 ± 0.6
C=CNC(N)CC(=C)O,15.5 ± 0.6

isomer,energy
CC/C(C=S)=C(\N)C(Cl)Cl,0.0
CC/C(=C/S)C(N)=C(Cl)Cl,5.4 ± 0.7
CCC1=C(N)C(Cl)(Cl)C1S,7.4 ± 0.7
CCC(C=S)C(N)=C(Cl)Cl,8.5 ± 0.7

isomer,energy
CCC(CO)(OC=O)N(C)C,0.0
C[C@H]1OCO[C@]1(CO)N(C)C,12.5 ± 0.8
CC(OCN(C)C)C(=O)CO,12.8 ± 0.8
CC(OCO)/C(=C\O)N(C)C,21.9 ± 0.8

isomer,energy
C=C(N)C(=C)C=N,0.0
C=C(N)C(C)=C=N,3.4 ± 0.5
C/C(N)=C1/CC1=N,22.0 ± 0.5
C=C(N)C1=C(N)C1,28.1 ± 0.5
C=C(N)C(=C)[C]N,31.5 ± 0.5
C/C(N)=C1C=C\1N,38.7 ± 0.5

isomer,energy
C[C@H]1NCCS[C@@]1(F)S,0.0
CCNCCSC(F)=S,11.6 ± 0.6
CC(NCCS)C(F)=S,12.5 ± 0.6

isomer,energy
CCOC(=O)C(C)(N)Cl,0.0
CC(N)C(=O)OCCCl,5.8 ± 0.6
C[C@H]1NCCO[C@]1(O)Cl,13.4 ± 0.6
CC(N)C1(Cl)OCCO1,16.9 ± 0.6
C/C(N)=C(/Cl)OCCO,33.7 ± 0.6

isomer,energy
N#CC(=O)[C@H](F)[C@](N)(O)F,0.0
N#C[C@@]1(O)O[C@](N)(F)[C@H]1F,11.4 ± 0.7
N#C[C@@]1(O)N[C@@](O)(F)[C@H]1F,12.4 ± 0.7

isomer,energy
O=C=CC1=NCCCO1,0.0
O=C=C=C1NCCCO1,12.6 ± 0.6
O=C=C=C=NCCCO,26.0 ± 0.7
OC#CC1=NCCCO1,36.7 ± 0.6
C=CC/N=C(\O)C#CO,49.6 ± 0.6

isomer,energy
C=C(S)/C(F)=N/CC,0.0
C/C=N/C(F)=C(/C)S,0.8 ± 0.6
C=C([S-])/C(F)=[NH+]/CC,13.4 ± 0.6